Computed activation energies (electronic energies, gas phase; relative to separate molecules; from a machine-learned potential)

C1[C@@H]2N[C@@:2]1([OH:1])[O:3]CS2>>C1C(SC[OH:3])N[C:2]1=[O:1]
broken O1–H4, C2–O3; formed O3–H4
barrier 145 ± 2 kJ/mol

C1O[C@:2]2([OH:1])C[C@H](S1)[NH:3]2>>C1O[C:2](=[O:1])CC([NH2:3])S1
broken O1–H4, C2–N3; formed N3–H4
barrier 178 ± 2 kJ/mol

O[C@]12C[C@H:1]([NH:2]1)[S:3]CO2>>OC1(OC[SH:3])C[CH:1]=[N:2]1
broken C1–S3, N2–H4; formed S3–H4
barrier 185 ± 2 kJ/mol

O[C@@:1]12OCS[C@@H:3]([CH2:2]1)[NH:4]2>>O[C:1](OCS[CH:3]=[NH:4])=[CH2:2]
broken C1–N4, C2–C3
barrier 258 ± 9 kJ/mol

C1O[C@:2]2([OH:1])N[C@H](S1)[CH2:3]2>>C1O[C:2](=[O:1])NC([CH3:3])S1
broken O1–H4, C2–C3; formed C3–H4
barrier 310 ± 2 kJ/mol

C=[C:1]=C1CC[N:2]1[F:3]>>C=[C:1](C1=[N:2]CC1)[F:3]
broken N2–F3; formed C1–F3
barrier 162 ± 2 kJ/mol

C=C=C1C[CH2:1][N:2]1[F:3]>>C=C=C1C[CH:1]=[N:2]1.[FH:3]
broken C1–H4, N2–F3; formed F3–H4
barrier 185 ± 2 kJ/mol

C(=C1CC[N:2]1[F:3])=[CH2:1]>>C(C1=[N:2]CC1)#[CH:1].[FH:3]
broken C1–H4, N2–F3; formed F3–H4
barrier 189 ± 3 kJ/mol

C=C=C1[CH2:1][CH2:2][N:3]1[F:4]>>C=C=C1[CH2:1][N:3]1[CH2:2][F:4]
broken C1–C2, N3–F4; formed C1–N3, C2–F4
barrier 265 ± 2 kJ/mol

C=C=[C:1]1[CH2:2]C[N:3]1[F:4]>>C=C=[C:1]([N:3]1C[CH2:2]1)[F:4]
broken C1–C2, N3–F4; formed C1–F4, C2–N3
barrier 267 ± 9 kJ/mol

FC(CS)C[SH:3].O[CH:1]=[C:2]=C=CF>>O[C@@H:1]([CH:2]=C=CF)[S:3]C[C@@H](F)CS
broken S3–H4; formed C1–S3, C2–H4
barrier 133 ± 9 kJ/mol

C[NH+]([B-](C)(C)[C:4]#C[CH3:3])[C:1]1=[CH:2]CN1>>C[NH+]1[B-](C)(C)[C:4](=C=[CH2:3])[C:1]12NC[CH2:2]2
broken C3–H5; formed C1–C4, C2–H5
barrier 213 ± 4 kJ/mol

C[NH+](C1=CCN1)[B-:3](C)([C:2]#[C:1]C)[CH3:4]>>C[NH+](C1=CCN1)[B-:3]1(C)[C:1](C)=[C:2]1[CH3:4]
broken B3–C4; formed C1–B3, C2–C4
barrier 326 ± 4 kJ/mol

C=C=[C:1]=N[C:2](=S)[C:3](C)(C)N=[CH2:4]>>C=C=[C:1](N=[C:2]=S)[CH2:4]N=[C:3](C)C
broken C2–C3; formed C1–C4
barrier 97 ± 3 kJ/mol

C=NC(C)(C)C(N=C=C=[CH2:1])=[S:2]>>C=NC(C)(C)C1=NC#C[CH2:1][S:2]1
formed C1–S2
barrier 134 ± 3 kJ/mol

C=C=C=NC(=[S:1])[C:2](C)(C)[N:3]=[CH2:4]>>C=C=C=NC([SH:1])=[C:2](C)C.[N:3]#[CH:4]
broken C2–N3, C4–H5; formed S1–H5
barrier 149 ± 3 kJ/mol

C=NC(C)(C)C(N=[C:2]=C=[CH2:1])=[S:3]>>C=NC(C)(C)/C(=N/[C:2]1=C=[CH:1]1)[SH:3]
broken C1–H4; formed C1–C2, S3–H4
barrier 260 ± 4 kJ/mol

COCN1S[CH:2]=[CH:1]1.F/[C:4](=C\[CH3:3])CS>>COCN1S[C@H:2]([C@@:4](F)(C=[CH2:3])CS)[CH2:1]1
broken C3–H5; formed C1–H5, C2–C4
barrier 155 ± 9 kJ/mol